Reactions found by calculation (gas phase, electronic energies; products apart; closed-shell steps only; from a machine-learned potential)

reactant: Br[C@H]1C[C@@H]([SH:3])[C:2]1=[S:1]
product: Br[C@H]1C[C@@H]2[C@@:2]1([SH:1])[S:3]2
bonds: broken S3–H4; formed S1–H4, C2–S3
barrier: 38.0 ± 0.5 kcal/mol
reaction energy: +2.9 ± 0.5 kcal/mol

reactant: S=[C:1]1[C@@H](Br)C[C@H:2]1S
product: [S-][C@H:1]1[C@@H](Br)C[C:2]1=[SH+]
bonds: broken C2–H3; formed C1–H3
barrier: 47.6 ± 0.5 kcal/mol
reaction energy: +45.8 ± 2.1 kcal/mol

reactant: S[C@@H]1C[C@H:2](Br)C1=[S:1]
product: SC1C[C:2](Br)=C1[SH:1]
bonds: broken C2–H3; formed S1–H3
barrier: 54.5 ± 0.5 kcal/mol
reaction energy: +1.7 ± 0.5 kcal/mol

reactant: S=[C:1]1[C@H]([SH:2])C[C@@H:3]1Br
product: S=[C:1]1C(C[CH2:3]Br)[S:2]1
bonds: broken C1–C3, S2–H4; formed C1–S2, C3–H4
barrier: 68.2 ± 0.5 kcal/mol
reaction energy: -6.6 ± 0.5 kcal/mol

reactant: S=C1[C@H](Br)[CH2:3][C@@H:1]1[SH:2]
product: S=C(C(Br)[CH3:3])[CH:1]=[S:2]
bonds: broken C1–C3, S2–H4; formed C3–H4
barrier: 72.9 ± 0.6 kcal/mol
reaction energy: -6.1 ± 0.5 kcal/mol


reactant: CC(=O)N1OCS[CH2:1][CH:2]1[F:3]
product: CC(=O)N1OCS[CH:1]=[CH:2]1.[FH:3]
bonds: broken C1–H4, C2–F3; formed F3–H4
barrier: 54.5 ± 0.7 kcal/mol
reaction energy: +12.3 ± 0.7 kcal/mol

reactant: CC(=[O:1])[N:2]1C(F)C[S:5][CH2:4][O:3]1
product: CC1=[N:2]C(F)C[S:5][O:1]1.[O:3]=[CH2:4]
bonds: broken N2–O3, C4–S5; formed O1–S5
barrier: 60.7 ± 2.1 kcal/mol
reaction energy: +6.9 ± 0.7 kcal/mol

reactant: CC(=[O:1])[N:2]1C(F)CS[CH2:4][O:3]1
product: C/C([OH:1])=[N:2]\C(F)CS[CH:4]=[O:3]
bonds: broken N2–O3, C4–H5; formed O1–H5
barrier: 62.7 ± 0.7 kcal/mol
reaction energy: -33.3 ± 0.7 kcal/mol

reactant: FC1CSCON1C([CH3:1])=[O:2]
product: FC1CSCON1C(=[CH2:1])[OH:2]
bonds: broken C1–H3; formed O2–H3
barrier: 73.7 ± 0.7 kcal/mol
reaction energy: +26.2 ± 0.7 kcal/mol

reactant: CC(=[O:1])[N:2]1OCS[CH2:3][CH:4]1F
product: C/C([OH:1])=[N:2]/OCS/[CH:3]=[CH:4]/F
bonds: broken N2–C4, C3–H5; formed O1–H5
barrier: 74.1 ± 0.7 kcal/mol
reaction energy: +20.4 ± 0.7 kcal/mol

reactant: CC(=O)[N:1]1C(F)CS[CH2:3][O:2]1
product: CC(=O)[N:1]1[C@@H](F)CS[C@H:3]1[OH:2]
bonds: broken N1–O2, C3–H4; formed N1–C3, O2–H4
barrier: 81.6 ± 0.7 kcal/mol
reaction energy: -45.4 ± 0.7 kcal/mol


reactant: CC1=C(F)[C:1](C)([CH3:2])C[CH2:3]1
product: CC1=[CH:3]C[C:1](C)=C1F.[CH4:2]
bonds: broken C1–C2, C3–H4; formed C2–H4
barrier: 78.0 ± 0.6 kcal/mol
reaction energy: +16.7 ± 0.6 kcal/mol


reactant: B[C@H]1[C@@H]2[Si@@](C)(N)[C@@:2]1([NH2:3])[C@@H:1]2C
product: B[C@H]1[C@@H]([CH2:1]C)[Si@@](C)(N)[C:2]1=[NH:3]
bonds: broken C1–C2, N3–H4; formed C1–H4
barrier: 76.3 ± 0.7 kcal/mol
reaction energy: -19.6 ± 0.7 kcal/mol